Calculated reactions, lowest barriers found (gas phase, electronic energies; products apart, ions in contact; closed-shell steps only; machine-learned potential)

{
  "reactant": "C=C1CC(C)(N2CC2)C(=O)O1",
  "reactions_kcal_mol": [
    {
      "product": "C=C1CCC/N=C(/C)C(=O)O1",
      "reaction_energy": -10.5,
      "barrier": 68.2,
      "error": 2.1
    },
    {
      "product": "C=C(C)OC(=O)C(=C)N1CC1",
      "reaction_energy": 18.6,
      "barrier": 73.0,
      "error": 0.8
    },
    {
      "product": "C=C=CC(C)(C(=O)O)N1CC1",
      "reaction_energy": 25.3,
      "barrier": 93.7,
      "error": 0.8
    }
  ]
}

* * *

{
  "reactant": "CCC1CCC(C)=C=C1C",
  "reactions_kcal_mol": [
    {
      "product": "CC#CC(C)CC/C=C\\C",
      "reaction_energy": -4.2,
      "barrier": 49.5,
      "error": 2.0
    },
    {
      "product": "C=C.CC1=CCCC(C)=C1",
      "reaction_energy": -14.2,
      "barrier": 49.7,
      "error": 0.5,
      "type": "loss of ethylene"
    }
  ]
}

* * *

{
  "reactant": "N[C@]1(F)C[C@@H](O)O1",
  "reactions_kcal_mol": [
    {
      "product": "F.N=C1CC(O)O1",
      "reaction_energy": 10.7,
      "barrier": 38.3,
      "error": 0.5,
      "type": "loss of hydrogen fluoride"
    },
    {
      "product": "C=C(N)F.O=CO",
      "reaction_energy": 3.4,
      "barrier": 41.6,
      "error": 0.5,
      "type": "retro-[2+2] cycloaddition"
    },
    {
      "product": "NC(O)(F)CC=O",
      "reaction_energy": -13.5,
      "barrier": 43.2,
      "error": 0.5
    },
    {
      "product": "N=C(F)CC(O)O",
      "reaction_energy": -10.1,
      "barrier": 43.7,
      "error": 0.5
    },
    {
      "product": "C=CO.NC(=O)F",
      "reaction_energy": -4.8,
      "barrier": 46.3,
      "error": 0.5,
      "type": "retro-[2+2] cycloaddition"
    }
  ]
}

* * *

{
  "reactant": "Cl[C@H]1[C@H]2SCN12",
  "reactions_kcal_mol": [
    {
      "product": "ClC1C=NCS1",
      "reaction_energy": -40.6,
      "barrier": 11.9,
      "error": 0.4
    },
    {
      "product": "C=S.ClC1C=N1",
      "reaction_energy": 25.8,
      "barrier": 53.0,
      "error": 2.1,
      "type": "retro-[2+2] cycloaddition"
    }
  ]
}

* * *

{
  "reactant": "CC(O)C(=S)C(=O)O",
  "reactions_kcal_mol": [
    {
      "product": "C[C@H](O)[C@@]1(S)OC1=O",
      "reaction_energy": 24.7,
      "barrier": 34.3,
      "error": 0.6
    },
    {
      "product": "C[C@H](O)[C@@]1(O)SC1=O",
      "reaction_energy": 19.0,
      "barrier": 53.4,
      "error": 0.6
    },
    {
      "product": "CC=O.OC(O)=C=S",
      "reaction_energy": 56.3,
      "barrier": 58.0,
      "error": 0.6,
      "type": "loss of acetaldehyde"
    },
    {
      "product": "CC(O)C=S.O=C=O",
      "reaction_energy": -7.3,
      "barrier": 73.1,
      "error": 0.6,
      "type": "loss of carbon dioxide"
    }
  ]
}

* * *

{
  "reactant": "C=N[C@H]1NCO[C@@H]1C",
  "reactions_kcal_mol": [
    {
      "product": "C=N.CC1C=NCO1",
      "reaction_energy": 16.4,
      "barrier": 59.6,
      "error": 0.6
    },
    {
      "product": "C=NC(N=C)C(C)O",
      "reaction_energy": 8.2,
      "barrier": 67.1,
      "error": 0.6
    },
    {
      "product": "C=N/C=N/COCC",
      "reaction_energy": 14.1,
      "barrier": 106.3,
      "error": 0.6
    },
    {
      "product": "C=N/C=N\\COCC",
      "reaction_energy": 15.3,
      "barrier": 106.7,
      "error": 0.6
    }
  ]
}

* * *

{
  "reactant": "CC(F)=C=C=NC1=NCC1",
  "reactions_kcal_mol": [
    {
      "product": "C=C.CC(F)=C=C=NC#N",
      "reaction_energy": 11.1,
      "barrier": 58.6,
      "error": 2.1,
      "type": "retro-[2+2] cycloaddition"
    },
    {
      "product": "CC(F)=C=C/N=C1/CC=N1",
      "reaction_energy": -0.7,
      "barrier": 87.2,
      "error": 0.7,
      "type": "[1,5] hydrogen shift"
    }
  ]
}

* * *

{
  "reactant": "C=C1CC[C@H]([C@H](C)CN)C1",
  "reactions_kcal_mol": [
    {
      "product": "C=C(C)CC(=C)C(C)CN",
      "reaction_energy": 13.9,
      "barrier": 83.9,
      "error": 2.1
    }
  ]
}

* * *

{
  "reactant": "CCC(=C=CF)CC",
  "reactions_kcal_mol": [
    {
      "product": "CCC1(/C=C/F)CC1",
      "reaction_energy": -6.0,
      "barrier": 56.9,
      "error": 2.1
    },
    {
      "product": "C=C.CCC#CCF",
      "reaction_energy": 26.9,
      "barrier": 58.3,
      "error": 0.6,
      "type": "loss of ethylene"
    },
    {
      "product": "C#C/C(=C\\C)CC.F",
      "reaction_energy": 7.0,
      "barrier": 66.4,
      "error": 0.6,
      "type": "loss of hydrogen fluoride"
    },
    {
      "product": "C#C/C(=C/C)CC.F",
      "reaction_energy": 8.7,
      "barrier": 66.9,
      "error": 0.6,
      "type": "loss of hydrogen fluoride"
    },
    {
      "product": "C=C(CC)/C(C)=C/F",
      "reaction_energy": -17.0,
      "barrier": 90.6,
      "error": 0.6,
      "type": "[1,3] shift of a group"
    }
  ]
}

* * *

{
  "reactant": "C[C@]1(CN)CO[C@@H](N)S1",
  "reactions_kcal_mol": [
    {
      "product": "CC(S)(CN)COC=N",
      "reaction_energy": 7.2,
      "barrier": 46.5,
      "error": 0.6
    },
    {
      "product": "CC(CN)(CO)SC=N",
      "reaction_energy": 9.6,
      "barrier": 58.7,
      "error": 0.7
    },
    {
      "product": "C/C(=C/N)COC(N)S",
      "reaction_energy": 18.2,
      "barrier": 70.9,
      "error": 0.6
    },
    {
      "product": "C/C(=C/OC(N)S)CN",
      "reaction_energy": 21.1,
      "barrier": 72.4,
      "error": 0.6
    },
    {
      "product": "NC[C@H]1CO[C@@H](N)SC1",
      "reaction_energy": 4.9,
      "barrier": 92.3,
      "error": 0.6
    }
  ]
}

* * *

{
  "reactant": "CC(C)(F)C(C)(C)S",
  "reactions_kcal_mol": [
    {
      "product": "CC1(C)SC1(C)C.F",
      "reaction_energy": 10.8,
      "barrier": 49.7,
      "error": 0.6,
      "type": "loss of hydrogen fluoride"
    },
    {
      "product": "C=C(C)C(C)(C)S.F",
      "reaction_energy": 17.0,
      "barrier": 55.1,
      "error": 0.6,
      "type": "loss of hydrogen fluoride"
    },
    {
      "product": "C=C(C)C(C)(C)F.S",
      "reaction_energy": 20.8,
      "barrier": 65.5,
      "error": 0.6,
      "type": "loss of hydrogen sulfide"
    },
    {
      "product": "CC(C)=S.CC(C)F",
      "reaction_energy": 20.0,
      "barrier": 78.1,
      "error": 0.6
    },
    {
      "product": "C.CC(=S)C(C)(C)F",
      "reaction_energy": 16.3,
      "barrier": 84.0,
      "error": 0.6,
      "type": "loss of methane"
    },
    {
      "product": "CC(CS)C(C)(C)F",
      "reaction_energy": 0.9,
      "barrier": 88.9,
      "error": 0.6
    },
    {
      "product": "CC(C)(C)C(C)(F)S",
      "reaction_energy": 2.2,
      "barrier": 89.7,
      "error": 0.6
    },
    {
      "product": "CC(=S)C(C)(C)C.F",
      "reaction_energy": 13.2,
      "barrier": 96.2,
      "error": 0.6,
      "type": "loss of hydrogen fluoride"
    }
  ]
}

* * *

{
  "reactant": "C#CC(=C=NCS)NOO",
  "reactions_kcal_mol": [
    {
      "product": "C#CC(=C=NCS)[NH+]=O.[OH-]",
      "reaction_energy": 17.1,
      "barrier": 21.5,
      "error": 2.1,
      "type": "dissociation"
    },
    {
      "product": "C=C=C(C#N)NOO.C=S",
      "reaction_energy": -1.7,
      "barrier": 36.5,
      "error": 0.7
    }
  ]
}